Calculated reactions, lowest barriers found (gas phase, electronic energies; from a machine-learned potential, ±9 kJ/mol)

reaction, barrier, reaction energy (kJ/mol)
C[C@@H]1O[C@@H]1C1=C=NSC1>>C[C@@H]1O[C@@H]1[C@@]1(C#N)CS1  28  -264
C[C@@H]1O[C@@H]1C1=C=NSC1>>C=CO/C=C1\C=NSC1  61  -258
C[C@@H]1O[C@@H]1C1=C=NSC1>>CC1C=C2CSN=C2O1  65  -359